Loss of hydrogen bromide, calculated (electronic energies, gas phase; products apart; closed-shell steps only; ±3 kJ/mol)

(barrier, reaction energy; kJ/mol)
CC(Br)(CO)CSPO | Br.C/C(=C\O)CSPO | 226 | 74
CC(Br)C(C)(C)ON | Br.C=CC(C)(C)ON | 229 | 101
C[C@H]1[C@H](Br)[C@@]1(C)Br | Br.CC1=CC1(C)Br | 298 | 146
C=N[C@H](OCC)[C@H](O)Br | Br.C=NC(C=O)OCC | 159 | 70
CS[C@H]([C@@H](C)Cl)C(C)(C)Br | Br.C=C(C)[C@H](SC)[C@@H](C)Cl | 187 | 60
CC(Br)(CO)CSPO | Br.C=C(CO)CSPO | 206 | 99
NC[C@]1(Br)C=NC[C@H]1O | Br.NCC1=CN=CC1O | 190 | 101
OC1(S)CC1(Br)Br | Br.C=C(Br)C(O)=S | 135 | -46
SC(Cl)/C=N/CBr | Br.C=N/C=C(/S)Cl | 244 | 93
C/C(=C(/O)Br)C1(C)OCCO1 | Br.CC(=C=O)C1(C)OCCO1 | 185 | 57
CO[C@H](C)[C@@](N)(O)Br | Br.COC(C)C(N)=O | 55 | -13
C=N[C@H](OCC)[C@H](O)Br | Br.C=N/C(=C\O)OCC | 170 | 67